Calculated reactions, lowest barriers found (gas phase, electronic energies; closed-shell steps only)

product, barrier, reaction energy (kcal/mol)

From C=C1[C@@H](C)CS[C@@H]1C
C/C=C1/CSCC1C	61.8 ± 2.1	0.9 ± 0.6
C/C=C(\C)C(C)C=S	71.6 ± 2.1	16.9 ± 0.6
C/C=C(/C)C(C)C=S	72.3 ± 2.1	17.2 ± 0.6